Calculated relative energies of isomers, kcal/mol (electronic energies, gas phase; best shapes found; ±0.5 kcal/mol)

C1=NC=NCN1  0.0
[C-]#[N+]C/N=C/N  15.7
[C-]#[N+]CNC=N  18.2

CC#CC1=CC(=O)S1  0.0
CC(=C=C=S)C=C=O  2.1
CC1=C2[C]SC(=O)C12  57.2